Computed reactions, easiest found (gas phase, no zero-point energy; products apart; from a machine-learned potential)

reactant: N[C@]1(Cl)CC[C@H]1C=O
product: Cl.N=C1CCC1C=O
barrier: 101 ± 2 kJ/mol
reaction energy: 70 ± 2 kJ/mol

reactant: N[C@]1(Cl)CC[C@H]1C=O
product: N=C(Cl)CC/C=C/O
barrier: 188 ± 2 kJ/mol
reaction energy: -3 ± 2 kJ/mol

reactant: N[C@]1(Cl)CC[C@H]1C=O
product: C=C(N)Cl.C=CC=O
barrier: 235 ± 9 kJ/mol
reaction energy: 93 ± 2 kJ/mol

reactant: N[C@]1(Cl)CC[C@H]1C=O
product: CCC(N)(Cl)C=C=O
barrier: 260 ± 9 kJ/mol
reaction energy: -16 ± 2 kJ/mol

reactant: N[C@]1(Cl)CC[C@H]1C=O
product: CCC(C=O)C(=N)Cl
barrier: 386 ± 2 kJ/mol
reaction energy: -32 ± 2 kJ/mol

reactant: CC/C(=N/COC)C(N)S
product: CC/C(=N/COC)C([NH3+])[S-]
barrier: 145 ± 3 kJ/mol
reaction energy: 67 ± 3 kJ/mol

reactant: CC/C(=N/COC)C(N)S
product: CC/C(C=N)=N/COC.S
barrier: 194 ± 3 kJ/mol
reaction energy: 66 ± 3 kJ/mol

reactant: CC/C(=N/COC)C(N)S
product: CC[C@]1(NCOC)S[C@@H]1N
barrier: 237 ± 3 kJ/mol
reaction energy: 2 ± 3 kJ/mol